Calculated barriers (electronic energies, gas phase; relative to separate molecules; from a machine-learned potential, ±4 kJ/mol)

C/C([OH:1])=[C:2](/C)Cl.N=NC(C=[O:4])=[CH2:3] → CC(=[O:1])[C:2](C)(Cl)[CH2:3]/C(=C\[OH:4])N=N (addition): broken O1–H5; formed C2–C3, H5–O4; activation energy 67 kJ/mol

C/[C:1](O)=[C:2](/C)Cl.O=CC(N=[NH:4])=[CH2:3] → C[C@@:1]1(O)[C@@:2](C)(Cl)[NH:4]N=C(C=O)[CH2:3]1 ([4+2] cycloaddition): formed C1–C3, C2–N4; activation energy 89 kJ/mol

C/[C:2](Cl)=C(\O)[CH3:1].N=N[C:4](C=O)=[CH2:3] → C[C@:2](Cl)(C(O)=[CH2:1])[CH2:3][C@@H:4](C=O)N=N (addition): broken C1–H5; formed C2–C3, H5–C4; activation energy 90 kJ/mol

C/C([OH:1])=[C:2](/C)Cl.N=N[C:4](C=O)=[CH2:3] → CC(=[O:1])[C@@:2](C)(Cl)[C@@:4](C=O)(N=N)[CH3:3] (addition): broken O1–H5; formed C2–C4, H5–C3; activation energy 97 kJ/mol

C/C(Cl)=C(/C)[OH:1].N=N[C:3](C=O)=[CH2:2] → C/C(Cl)=C(/C)[O:1][CH2:2][CH:3](C=O)N=N (addition): broken O1–H4; formed O1–C2, H4–C3; activation energy 171 kJ/mol

C[B:1](C)[CH2:2]C#[C:3]C → C[B:1](C)[C:3](C)=C=[CH2:2] ([1,3] shift of a group): broken B1–C2; formed B1–C3; activation energy 59 kJ/mol

C[B:1](C[C:3]#[C:4]C)[CH3:2] → C[B:1]1C[C:3]1=[C:4](C)[CH3:2] (rearrangement): broken B1–C2; formed B1–C3, C2–C4; activation energy 234 kJ/mol